Calculated reactions (electronic energies, gas phase; relative to separate molecules; ±0.3 kcal/mol)

# C#N.OCBr
→ Br.C=O.[C-]#[NH+]: Ea = 34.2 kcal/mol
→ OC/N=C\Br: Ea = 40.8 kcal/mol
→ N=COCBr: Ea = 55.1 kcal/mol
→ OC/C=N\Br: Ea = 64.1 kcal/mol
→ C=NOCBr: Ea = 80.8 kcal/mol